Computed barriers for different R in [R]CO with ozone (addition) (gas phase, electronic energies; relative to separate molecules; lowest routes found)

R = propynyl: CC#CCO.O=[O+][O-] → CC#CC(O)OOO

R,barrier / eV,reaction energy / eV
amino,0.73 ± 0.09,-2.33 ± 0.02
carbamoyl,0.76 ± 0.09,-2.29 ± 0.02
phenyl,0.80 ± 0.09,-2.32 ± 0.02
ethynyl,0.81 ± 0.09,-2.19 ± 0.01
propynyl,0.84 ± 0.09,-2.19 ± 0.01
carboxymethyl,0.99 ± 0.09,-2.21 ± 0.02